Calculated reactions (electronic energies, gas phase; closed-shell steps only; machine-learned potential)

{
  "reactant": "C/N=C(/[C@@H](C)O)[C@H](C)OC",
  "reactions_kcal_mol": [
    {
      "product": "C/C=C(/NC)C(C)O.C=O",
      "barrier": 60,
      "error": 1,
      "type": "loss of formaldehyde"
    },
    {
      "product": "C/N=C\\C(C)OC.CC=O",
      "barrier": 97,
      "error": 1,
      "type": "loss of acetaldehyde"
    },
    {
      "product": "C/N=C1\\OC1C.C[CH-][OH+]C",
      "barrier": 118,
      "error": 1
    }
  ]
}

{
  "reactant": "C=C1SCC=CN1C",
  "reactions_kcal_mol": [
    {
      "product": "C=C/C=[N+](/C)C(=C)[S-]",
      "barrier": 36,
      "error": 1,
      "type": "ring opening"
    },
    {
      "product": "CN1C=CCC12CS2",
      "barrier": 77,
      "error": 2
    }
  ]
}

{
  "reactant": "CS/C(F)=C/O",
  "reactions_kcal_mol": [
    {
      "product": "CSC(F)[C]O",
      "barrier": 70,
      "error": 1,
      "type": "[1,2] hydrogen shift"
    },
    {
      "product": "C=[S+]/[C-]=C\\O.F",
      "barrier": 80,
      "error": 1,
      "type": "loss of hydrogen fluoride"
    },
    {
      "product": "C=[S+][C-](F)CO",
      "barrier": 84,
      "error": 2,
      "type": "[1,4] hydrogen shift"
    }
  ]
}

{
  "reactant": "CC1(C)CC=COC1",
  "reactions_kcal_mol": [
    {
      "product": "C=C(C)C.C=CC=O",
      "barrier": 57,
      "error": 1,
      "type": "retro-[4+2] cycloaddition"
    },
    {
      "product": "CC1(C)CC[C]OC1",
      "barrier": 70,
      "error": 1,
      "type": "[1,2] hydrogen shift"
    },
    {
      "product": "CC(C)(C)/C=C\\C=O",
      "barrier": 82,
      "error": 2
    },
    {
      "product": "C=CCC(C)(C)C=O",
      "barrier": 102,
      "error": 1
    }
  ]
}

{
  "reactant": "C=CCCCSN=C",
  "reactions_kcal_mol": [
    {
      "product": "C=CCC=C.CN=S",
      "barrier": 53,
      "error": 1
    },
    {
      "product": "CN1CC=CCCS1",
      "barrier": 57,
      "error": 1
    },
    {
      "product": "C=CC.C=CSN=C",
      "barrier": 58,
      "error": 1,
      "type": "loss of propene"
    },
    {
      "product": "C=CCCC=S.C=N",
      "barrier": 61,
      "error": 1
    },
    {
      "product": "C=CCC=C.C=NS",
      "barrier": 77,
      "error": 2
    }
  ]
}

{
  "reactant": "S=NC1(Cl)CCCC1",
  "reactions_kcal_mol": [
    {
      "product": "Cl.S=NC1=CCCC1",
      "barrier": 39,
      "error": 2,
      "type": "loss of hydrogen chloride"
    },
    {
      "product": "C=CCC/C(Cl)=N\\S",
      "barrier": 45,
      "error": 2
    }
  ]
}

{
  "reactant": "CC[C@@H]1[C@@H](C)CCC[C@H]1S",
  "reactions_kcal_mol": [
    {
      "product": "CCC1=CCCCC1C.S",
      "barrier": 69,
      "error": 1,
      "type": "loss of hydrogen sulfide"
    },
    {
      "product": "CCCC(C)CCCC=S",
      "barrier": 79,
      "error": 1
    },
    {
      "product": "CCC[C@H](C)[C@H](C=S)CC",
      "barrier": 86,
      "error": 1
    },
    {
      "product": "C/C=C\\C(C)CCCCS",
      "barrier": 113,
      "error": 1
    }
  ]
}

{
  "reactant": "C/N=C/N=C\\N",
  "reactions_kcal_mol": [
    {
      "product": "CN/C=N\\C=N",
      "barrier": 8,
      "error": 1,
      "type": "[1,5] hydrogen shift"
    }
  ]
}